Calculated relative energies of isomers, eV (electronic energies, gas phase; best shapes found; ±0.02 eV)

N=CC1=CC(=O)SC1 < N=CC(=C=C=O)CS < O=C=CC1(CS)C=N1
0.00, 2.07, 2.61

CC1=NC(C)(O)C(N)=N1 < CC1=NC(C)(O)C(=N)N1 < CC(=N)NC(=N)C(C)=O
0.00, 0.07, 0.16

CCC(C)OB(O)O < CC(C)COB(O)O < CC(CO)CB(O)O
0.00, 0.09, 1.13

C/C(S)=C(/C)C(=S)C=O < C=C(S)/C(C)=C(\S)C=O < C=C(S)C(C)C(=S)C=O < C[C@@]1(C(=S)C=O)C[C@H]1S < C=C(S)[C@@]1(C)C(=S)[C@H]1O
0.00, 0.05, 0.20, 0.41, 1.38

CCBCC(C)=N < C=C(N)CBCC < CCB1CC1(C)N
0.00, 0.17, 0.98

CC(=S)/C(N)=C(/C)O < CC(=S)C(=N)C(C)O < C[C@@H]1O[C@](C)(S)C1=N < CC(=S)[C@@]1(N)O[C@@H]1C
0.00, 0.35, 0.80, 0.93